Computed reactions and their energies (electronic energies, gas phase; reactants and products apart; closed-shell steps only; from a machine-learned potential)

reaction, reaction energy (kcal/mol)
C=C(CF)C(C)(C)O >> CC(C)(O)C1(F)CC1  +3.7 ± 0.6
C=C(CF)C(C)(C)O >> CC1(C)OC1(C)CF  +6.4 ± 0.6
C=C(CF)C(C)(C)O >> C=C(C)C(=C)CF.O  +11.8 ± 0.6
C=C(CF)C(C)(C)O >> C=CCF.CC(C)=O  +11.0 ± 0.6
C=C(CF)C(C)(C)O >> C.C=C(CF)C(C)=O  +6.9 ± 0.6
N#CNC=C=N.N=C1CC1N >> N#C/N=C/C(=N)[C@@]1(N)C[C@H]1N  -56.0 ± 0.8
N#CNC=C=N.N=C1CC1N >> N#CN[C@@H]([C]N)N[C@@H]1CC1=N  -3.1 ± 0.8
N#CNC=C=N.N=C1CC1N >> N#C/N=C/C(=N)[NH2+][C-]1CC1N  +12.8 ± 0.8
N#CNC=C=N.N=C1CC1N >> N=C=CNC(=N)/N=C1\CC1N  -23.6 ± 0.8
C/C=C/C(BO)CC >> BO.C/C=C/C=C/C  +28.1 ± 0.6
C/C=C/C(BO)CC >> C=C.CC/C=C/BO  +22.9 ± 0.6
C/C=C/C(BO)CC >> CC[C@@H]1C[C@H](C)B1O  +0.1 ± 0.6
C/C=C/C(BO)CC >> CC[C@@H]1BO[C@H](C)C1  -8.3 ± 0.6
C/C=C/C(BO)CC >> C/C=C/CBO.C=C  +24.7 ± 0.6
C/C=C/C(BO)CC >> CC[C@@H]1CC[C@H]1BO  +5.6 ± 0.6
C=C(ON)C(C)(C#CC)PC >> CC#CC(C)(PC)C(=O)CN  -50.5 ± 0.8
C=C(ON)C(C)(C#CC)PC >> CC#C[C@@]1(C)[C@@H](ON)CP1C  -9.0 ± 0.8
C=C(ON)C(C)(C#CC)PC >> C.C=C(ON)/C(C#CC)=P/C  +10.9 ± 0.8
C[C@@H]1[SiH2]CO[C@@]1(C)Cl >> CC1=C(C)[SiH2]CO1.Cl  +14.4 ± 0.6
C[C@@H]1[SiH2]CO[C@@]1(C)Cl >> C=C1OC[SiH2]C1C.Cl  +23.6 ± 0.6
C[C@@H]1[SiH2]CO[C@@]1(C)Cl >> CC(=O)C(C)[SiH2]CCl  -5.7 ± 0.6
C[C@@H]1[SiH2]CO[C@@]1(C)Cl >> C=C(Cl)C(C)[SiH2]CO  +16.7 ± 0.6
C[C@@H]1[SiH2]CO[C@@]1(C)Cl >> C/C(Cl)=C(/C)[SiH2]CO  +13.1 ± 0.6
CNC(=N)C(C)(C)S >> CNC1(N)SC1(C)C  +9.4 ± 0.6
CNC(=N)C(C)(C)S >> C/N=C(/N)C(C)(C)S  +7.9 ± 0.6
CNC(=N)C(C)(C)S >> C=C(C)C(=N)NC.S  +20.2 ± 0.6
CNC(=N)C(C)(C)S >> CNC(=N)C(C)CS  +1.9 ± 0.6
CNC(=N)C(C)(C)S >> CC(C)S.CN=C=N  +24.6 ± 0.6
CNC(=N)C(C)(C)S >> CC(C)S.CNC#N  +20.9 ± 0.6
C=CC1=CCN1 >> C=CC(=N)C=C  -16.5 ± 0.4
C=CC1=CCN1 >> C1=C2NCC2C1  +35.3 ± 0.4
C=CC1=CCN1 >> C=[C-]C1=CC[NH2+]1  +64.5 ± 0.4
C=CC1=CCN1 >> C/C=C1\C=CN1  +2.1 ± 0.4
CCCN=C=O.[O+]#C[B-]1=CCC1 >> CC/C=N/C(=O)C(=[OH+])[B-]1=CCC1  +14.6 ± 2.2